Easiest reactions found, calculated (electronic energies, gas phase; products apart; closed-shell steps only; from a machine-learned potential)

product, reaction energy, barrier (kJ/mol)

CC[Si@@]1(C)CC[C@H](C)[C@@H]1C
C=C[C@@H](C)CC[Si@H](C)CC	96 ± 3	368 ± 9
C.C/C=[Si]1/CC[C@H](C)[C@@H]1C	211 ± 3	402 ± 3
CCC(C)/C(C)=[Si](\C)CC	178 ± 3	411 ± 3